Easiest reactions found, calculated (gas phase, no zero-point energy; products apart; closed-shell steps only; from a machine-learned potential)

CC#CCC(CC)OC

| product | barrier (kJ/mol) | reaction energy (kJ/mol) |
|---|---|---|
| CC#CC/C=C\C.CO | 302 ± 2 | +81 ± 2 |

C/C=C(\OC)C(=S)CC

| product | barrier (kJ/mol) | reaction energy (kJ/mol) |
|---|---|---|
| C=[O+]/C(CC)=C(\[S-])CC | 241 ± 3 | +143 ± 9 |
| C/C=C/C(=S)CC.C=O | 425 ± 3 | +38 ± 3 |